Isomers by computed energy, kJ/mol (gas phase, electronic energies; best shapes found; from a machine-learned potential)

C=C(C)C(=O)C(C)C < CC(C)=C=C(C)CO ≈ CC1=C(C(C)C)OC1
0, 112 ± 1, 112 ± 1

C=CCC([O-])CC#N < C=CCC(O)[CH-]C#N < C=C[CH-]C(O)CC#N < C=[C-]CC(O)CC#N < N#CCC1C[CH-]CO1 < C=CC[C-](O)CC#N
0, 19 ± 2, 50 ± 2, 108 ± 2, 110 ± 2, 141 ± 2

N#CCNCC(=O)O < CNC(C#N)C(=O)O < N#CC1NCC1(O)O ≈ N=C=CNCC(=O)O < N#C[C@H]1[NH2+]C[C@]1([O-])O
0, 17 ± 2, 117 ± 2, 117 ± 2, 245 ± 2

C/N=C1/CC(=S)C(=C=O)C1 < C/N=C1\CC(=O)C(=C=S)C1 < CNCC1=CC(=C=S)C1=O < CN1CC12CC(=C=S)C2=O < C=NCC1=C(O)C(=C=S)C1 < CN1C/C1=C\C(=C=O)C=S < C=NC[C@]12C[C@@]1(C=S)C2=O < CN1CC1(C=O)C=C=C=S < [CH]N(C)C1=C(O)C(=C=S)C1
0, 7 ± 3, 150 ± 3, 164 ± 3, 176 ± 3, 185 ± 3, 199 ± 3, 221 ± 3, 316 ± 3

CC(=O)NCCCCCl < CC(=O)C(Cl)CCCN < C/C(O)=C(\Cl)CCCN ≈ C=C(O)C(Cl)CCCN < C[C@H]1ONCCC[C@@H]1Cl
0, 64 ± 3, 109 ± 3, 109 ± 3, 199 ± 3

C=CCC([O-])[SiH3] < C=[C-]CC(O)[SiH3] < [SiH3]C1C[CH-]CO1
0, 99 ± 2, 105 ± 2